Calculated start, saddle point and product (electronic energies, gas phase; from a machine-learned potential, ±3 kJ/mol)

C[C@@H]1[C@@H](F)ON[C@]1(O)Cl → C[C@H]1C(=O)NO[C@@H]1F.Cl (loss of hydrogen chloride)

16
reactant, positions in Å
C 0.84 -0.63 -1.44
C 0.28 0.34 -0.41
C 1.21 0.66 0.75
F 1.69 1.95 0.62
O 0.46 0.54 1.92
N -0.91 0.74 1.50
C -1.00 -0.06 0.32
O -2.18 0.24 -0.34
Cl -1.01 -1.86 0.70
H 1.67 -0.17 -1.97
H 0.07 -0.89 -2.17
H 1.19 -1.55 -0.97
H 0.03 1.28 -0.89
H 2.08 0.02 0.85
H -1.45 0.35 2.26
H -2.61 -0.58 -0.59

16
transition state, 60 kJ/mol above the reactant
C 0.81 -0.68 -1.36
C 0.32 0.45 -0.47
C 1.24 0.80 0.70
F 1.58 2.13 0.66
O 0.50 0.57 1.89
N -0.83 0.56 1.49
C -0.99 0.24 0.24
O -2.18 0.23 -0.32
Cl -1.30 -2.28 0.43
H 1.70 -0.35 -1.89
H 0.04 -0.93 -2.09
H 1.02 -1.57 -0.78
H 0.18 1.36 -1.06
H 2.15 0.22 0.78
H -1.48 0.38 2.24
H -2.40 -0.75 -0.30

16
product, -47 kJ/mol relative to the reactant
C 1.09 -0.38 -1.48
C 0.44 0.67 -0.60
C 1.25 1.00 0.64
F 1.06 2.32 0.99
O 0.76 0.17 1.66
N -0.62 0.02 1.34
C -0.83 0.12 0.01
O -1.86 -0.18 -0.58
Cl -3.27 -1.94 1.46
H 2.02 -0.00 -1.91
H 0.42 -0.66 -2.29
H 1.32 -1.28 -0.91
H 0.22 1.58 -1.16
H 2.32 0.82 0.58
H -1.08 -0.65 1.94
H -2.87 -1.19 0.46

Changing bonds at start, saddle and product (Å; atoms numbered as listed): C7–Cl9 1.84, 2.54, 3.50; O8–H16 0.96, 1.00, 1.76; Cl9–H16 2.42, 2.02, 1.31